Isomers by computed energy, kcal/mol (gas phase, no zero-point energy; best shapes found; ±0.6 kcal/mol)

CNC(=O)OCF < NCC(=O)OCF < OC1(OCF)CN1
0, 9, 42

C[C@H]1CC[C@H](OCN)[C@H]1CO < C/C=C(/CO)C(CC)OCN < CC[C@H](OCN)[C@@]1(CC)CO1
0, 12, 20